Computed reactions, easiest found (gas phase, no zero-point energy; products apart; closed-shell steps only; from a machine-learned potential)

**CC(N)OON=O**

| product | reaction energy (kcal/mol) | barrier (kcal/mol) |
|---|---|---|
| CC(N)O[N+](=O)[O-] | -31.5 ± 0.5 | 27.8 ± 2.1 |
| CC(N)=O.O=NO | -64.5 ± 0.5 | 42.9 ± 0.6 |
| CC=N.O=NOO | 19.9 ± 0.5 | 44.6 ± 0.5 |
| CC(NN=O)OO | -3.4 ± 0.5 | 45.2 ± 0.6 |
| CC(=[NH2+])O[O-].N=O | 25.5 ± 2.1 | 47.5 ± 0.5 |
| CC(ON)ON=O | -18.1 ± 0.5 | 56.6 ± 0.5 |


**C=NN(C)C(=N)NC**

| product | reaction energy (kcal/mol) | barrier (kcal/mol) |
|---|---|---|
| C=N[NH+](C)C(=N)[N-]C | 37.7 ± 0.6 | 51.2 ± 0.6 |
| C/N=N/C.CNC#N | 23.9 ± 0.6 | 55.9 ± 0.6 |
| C=NN=C(NC)NC | -0.3 ± 0.6 | 73.4 ± 0.6 |
| C=NNC.CNC#N | 26.1 ± 0.6 | 74.6 ± 0.6 |


**Cl/N=N/[C@@]1(Cl)O[C@@H]2CCN21**

| product | reaction energy (kcal/mol) | barrier (kcal/mol) |
|---|---|---|
| C1=NCC1.O=C(Cl)/N=N/Cl | 2.9 ± 0.7 | 30.6 ± 0.7 |
| O=CCC/N=C(Cl)/N=N/Cl | -28.4 ± 0.7 | 38.6 ± 0.7 |


**C=C(C[SiH3])C(C)(C)SC**

| product | reaction energy (kcal/mol) | barrier (kcal/mol) |
|---|---|---|
| C=S.CC(C)=C(C)C[SiH3] | 26.1 ± 0.7 | 42.2 ± 0.6 |
| CSC(C)(C)C1(C)C[SiH2]1 | 11.4 ± 0.7 | 57.0 ± 0.7 |